Reactions found by calculation (gas phase, no zero-point energy; reactants and products apart; closed-shell steps only; from a machine-learned potential)

reactant: C/[CH:1]=C(\CN)[CH:2](C)[CH2:3][SiH3:4]
product: C[CH2:1]/C(CN)=[CH:2]/C.[CH2:3]=[SiH2:4]
bonds: broken C2–C3, Si4–H5; formed C1–H5
barrier: 64.4 ± 0.6 kcal/mol
reaction energy: +42.1 ± 0.6 kcal/mol

reactant: C/C=C(/C(C)C[SiH3:2])[CH2:1]N
product: C/C=C1/[C@H](C)C[SiH2:2][C@@H:1]1N.[H:3][H:4]
bonds: broken C1–H3, Si2–H4; formed C1–Si2, H3–H4
barrier: 80.0 ± 0.7 kcal/mol
reaction energy: +14.7 ± 0.6 kcal/mol

* * *

reactant: BrC1C[C:2]1=[CH2:1].O=C(O)C(=[CH2:3])[SH:4]
product: O=C(O)C([CH2:3][C@:2]1([CH3:1])C[C@H]1Br)=[S:4]
bonds: broken S4–H5; formed C1–H5, C2–C3
barrier: 21.2 ± 0.8 kcal/mol
reaction energy: -35.5 ± 0.8 kcal/mol

reactant: BrC1C[C:2]1=[CH2:1].O=C(O)C(=[CH2:3])[SH:4]
product: O=C(O)C([CH2:3][CH2:1][C@H:2]1C[C@H]1Br)=[S:4]
bonds: broken S4–H5; formed C1–C3, C2–H5
barrier: 22.1 ± 0.8 kcal/mol
reaction energy: -33.0 ± 0.8 kcal/mol

reactant: BrC1C[C:2]1=[CH2:1].OC(C(S)=[CH2:3])=[O:4]
product: OC1=C(S)[CH2:3][CH2:1][C@:2]2(C[C@H]2Br)[O:4]1
bonds: formed C1–C3, C2–O4
barrier: 24.7 ± 0.8 kcal/mol
reaction energy: -27.5 ± 0.8 kcal/mol

reactant: BrC1C[C:2]1=[CH2:1].C=C(S)C(=[O:3])[OH:4]
product: C=C(S)C([O:3][CH2:1][C@H:2]1C[C@H]1Br)=[O:4]
bonds: broken O4–H5; formed C1–O3, C2–H5
barrier: 33.3 ± 0.8 kcal/mol
reaction energy: -26.4 ± 0.8 kcal/mol

reactant: Br[CH:2]1CC1=[CH2:1].O=C(O)[C:4](S)=[CH2:3]
product: O=C(O)[C:4](S)([CH2:1]C1=[C:2](Br)C1)[CH3:3]
bonds: broken C2–H5; formed C1–C4, H5–C3
barrier: 42.2 ± 0.9 kcal/mol
reaction energy: -12.2 ± 0.8 kcal/mol

* * *

reactant: C/[N:1]=N/[CH:2](CP)[O:3][CH3:4]
product: C[NH:1]/N=[CH:2]/CP.[O:3]=[CH2:4]
bonds: broken C2–O3, C4–H5; formed N1–H5
barrier: 48.8 ± 0.6 kcal/mol
reaction energy: +12.8 ± 0.6 kcal/mol

reactant: CO[CH:2](CP)/N=[N:1]/C
product: CO/[C:2](CP)=N/[NH:1]C
bonds: broken C2–H3; formed N1–H3
barrier: 66.5 ± 0.6 kcal/mol
reaction energy: -7.6 ± 0.6 kcal/mol

reactant: COC(CP)/[N:2]=N/[CH3:1]
product: COC(CP)[NH:2]N=[CH2:1]
bonds: broken C1–H3; formed N2–H3
barrier: 67.3 ± 0.6 kcal/mol
reaction energy: -0.6 ± 0.6 kcal/mol

reactant: C[O:3][CH:2](CP)/N=N/[CH3:1]
product: C[OH:3].PC/[CH:2]=N\N=[CH2:1]
bonds: broken C1–H4, C2–O3; formed O3–H4
barrier: 80.8 ± 0.6 kcal/mol
reaction energy: +13.8 ± 0.6 kcal/mol

* * *

reactant: CNO[CH2:4]N=[CH2:3].CN[C:1](F)=[NH:2]
product: CNO/[CH:4]=N\[CH2:3][NH:2][CH:1](F)NC
bonds: broken C4–H5; formed C1–H5, N2–C3
barrier: 39.5 ± 0.8 kcal/mol
reaction energy: -11.2 ± 0.8 kcal/mol

reactant: C=NCO[NH:3]C.CN[C:1](F)=[NH:2]
product: C=NCO[N:3](C)[C:1](F)(NC)[NH2:2]
bonds: broken N3–H4; formed C1–N3, N2–H4
barrier: 46.7 ± 0.8 kcal/mol
reaction energy: -11.4 ± 0.8 kcal/mol

reactant: CNC(F)=[NH:1].CNOC[N:3]=[CH2:2]
product: CNOC[NH:3][CH2:2]/[N:1]=C(\F)NC
bonds: broken N1–H4; formed N1–C2, H4–N3
barrier: 50.0 ± 0.8 kcal/mol
reaction energy: -15.0 ± 0.8 kcal/mol

* * *

reactant: C/C=C(/N)C1=C[O:1][CH2:2]1
product: C/C=C(/N)C(C=[O:1])=[CH2:2]
bonds: broken O1–C2
barrier: 27.1 ± 0.6 kcal/mol
reaction energy: -25.1 ± 0.6 kcal/mol

reactant: N/C(=C/[CH3:1])C1=[CH:2]OC1
product: NC(C=[CH2:1])=C1CO[CH2:2]1
bonds: broken C1–H3; formed C2–H3
barrier: 38.0 ± 0.6 kcal/mol
reaction energy: +0.3 ± 0.6 kcal/mol

reactant: C/[CH:1]=C(/N)C1=[CH:2]OC1
product: C[C@H:1]1C(N)=C2CO[C@H:2]21
bonds: formed C1–C2
barrier: 54.2 ± 0.6 kcal/mol
reaction energy: +30.0 ± 0.6 kcal/mol

reactant: C/[CH:1]=C(\C1=COC1)[NH2:2]
product: C[CH2:1]C(C1=COC1)=[NH:2]
bonds: broken N2–H3; formed C1–H3
barrier: 62.1 ± 0.6 kcal/mol
reaction energy: -4.3 ± 0.6 kcal/mol

* * *

reactant: C/C(=[CH:1]/CF)[CH2:2][CH2:3][OH:4]
product: CC([CH2:1]CF)=[CH2:2].[CH2:3]=[O:4]
bonds: broken C2–C3, O4–H5; formed C1–H5
barrier: 44.1 ± 0.6 kcal/mol
reaction energy: +19.5 ± 0.6 kcal/mol

reactant: C/[C:1](=C/[CH2:2][F:3])CCO
product: C[C:1](C=[CH2:2])(CCO)[F:3]
bonds: broken C2–F3; formed C1–F3
barrier: 63.3 ± 0.6 kcal/mol
reaction energy: -3.7 ± 0.6 kcal/mol

reactant: C/C(=C/[CH2:1][F:2])[CH2:3]CO
product: C/C(C=[CH2:1])=[CH:3]/CO.[FH:2]
bonds: broken C1–F2, C3–H4; formed F2–H4
barrier: 65.5 ± 0.6 kcal/mol
reaction energy: +10.1 ± 0.6 kcal/mol

reactant: C/[C:1](CC[OH:3])=[CH:2]/CF
product: C[C:1]1([CH2:2]CF)CC[O:3]1
bonds: broken O3–H4; formed C1–O3, C2–H4
barrier: 67.6 ± 0.6 kcal/mol
reaction energy: +5.6 ± 0.6 kcal/mol

reactant: OCC/C(=C\[CH2:2][F:3])[CH3:1]
product: OCCC(C=[CH2:2])=[CH2:1].[FH:3]
bonds: broken C1–H4, C2–F3; formed F3–H4
barrier: 72.2 ± 0.6 kcal/mol
reaction energy: +9.6 ± 0.6 kcal/mol

reactant: C/C(CCO)=[CH:1]/[CH2:2][F:3]
product: CC(CCO)=[C:1]=[CH2:2].[FH:3]
bonds: broken C1–H4, C2–F3; formed F3–H4
barrier: 76.2 ± 0.6 kcal/mol
reaction energy: +22.5 ± 0.6 kcal/mol

* * *

reactant: C=C[CH:1]1C[O+:2]1[BH3-:3]
product: C=C[CH2:1]C[O:2][BH2:3]
bonds: broken C1–O2, B3–H4; formed C1–H4
barrier: 34.7 ± 0.4 kcal/mol
reaction energy: -58.5 ± 0.4 kcal/mol

reactant: C=CC1[CH2:1][O+:2]1[BH3-:3]
product: C=CC([CH3:1])[O:2][BH2:3]
bonds: broken C1–O2, B3–H4; formed C1–H4
barrier: 41.9 ± 0.5 kcal/mol
reaction energy: -61.2 ± 0.4 kcal/mol

* * *

reactant: C1C[C:2](=[O:1])O[PH:3][SiH2]1
product: C1C[C:2]2([OH:1])O[P:3]2[SiH2]1
bonds: broken P3–H4; formed O1–H4, C2–P3
barrier: 48.6 ± 0.5 kcal/mol
reaction energy: +16.8 ± 0.5 kcal/mol

reactant: C1C[SiH2:3][PH:4]O[C:2]1=[O:1]
product: C1C[SiH2:3][O:1][C:2]12O[PH:4]2
bonds: broken Si3–P4; formed O1–Si3, C2–P4
barrier: 52.3 ± 0.5 kcal/mol
reaction energy: +3.8 ± 0.5 kcal/mol

reactant: O=[C:1]1CC[SiH2][PH:2][O:3]1
product: O=[CH:1]CC[SiH2][P:2]=[O:3]
bonds: broken C1–O3, P2–H4; formed C1–H4
barrier: 54.0 ± 0.5 kcal/mol
reaction energy: +21.7 ± 0.5 kcal/mol

reactant: O=C1CC[SiH2:1][PH:2][O:3]1
product: O=C1CC[SiH:1]([PH2:2])[O:3]1
bonds: broken Si1–H4, P2–O3; formed Si1–O3, P2–H4
barrier: 56.6 ± 2.1 kcal/mol
reaction energy: -29.4 ± 0.5 kcal/mol

reactant: O=[C:1]1CC[SiH2:2]P[O:3]1
product: O=[CH:1]CC[SiH:2]=[PH]=[O:3]
bonds: broken C1–O3, Si2–H4; formed C1–H4
barrier: 58.4 ± 0.5 kcal/mol
reaction energy: +37.8 ± 0.5 kcal/mol

reactant: C1[SiH2]POC(=[O:1])[CH2:2]1
product: C1[SiH2]POC([OH:1])=[CH:2]1
bonds: broken C2–H3; formed O1–H3
barrier: 68.9 ± 0.5 kcal/mol
reaction energy: +18.4 ± 0.5 kcal/mol

* * *

reactant: CC[C@@H:1](C)[C@H:2](CC)[F:3]
product: CC/[C:1](C)=[CH:2]/CC.[FH:3]
bonds: broken C1–H4, C2–F3; formed F3–H4
barrier: 59.0 ± 0.6 kcal/mol
reaction energy: +13.9 ± 0.6 kcal/mol

reactant: CC[C@@H](C)[C@@H:1]([F:2])[CH2:3]C
product: CCC(C)/[CH:1]=[CH:3]/C.[FH:2]
bonds: broken C1–F2, C3–H4; formed F2–H4
barrier: 59.4 ± 0.6 kcal/mol
reaction energy: +14.3 ± 0.6 kcal/mol

* * *

reactant: CC(/C(N)=[CH:1]/C)=[C:2](Cl)Cl
product: CC1=C(N)[CH:1](C)[C:2]1(Cl)Cl
bonds: formed C1–C2
barrier: 35.1 ± 0.6 kcal/mol
reaction energy: -4.4 ± 0.6 kcal/mol

reactant: CC(/C(N)=C/[CH3:1])=[C:2](Cl)Cl
product: C/C(=C(/N)C=[CH2:1])[CH:2](Cl)Cl
bonds: broken C1–H3; formed C2–H3
barrier: 76.8 ± 0.6 kcal/mol
reaction energy: -1.6 ± 0.6 kcal/mol

* * *

reactant: CC/N=C(\CC)[CH:1](F)[CH2:2][F:3]
product: CC/N=C(\CC)[C:1](F)=[CH2:2].[FH:3]
bonds: broken C1–H4, C2–F3; formed F3–H4
barrier: 66.3 ± 0.7 kcal/mol
reaction energy: +10.4 ± 0.7 kcal/mol

reactant: CC/C(C(F)CF)=[N:3]\[CH2:2][CH3:1]
product: CCC(C(F)CF)=[NH:3].[CH2:1]=[CH2:2]
bonds: broken C1–H4, C2–N3; formed N3–H4
barrier: 71.2 ± 0.7 kcal/mol
reaction energy: +21.2 ± 0.7 kcal/mol

reactant: C[CH2:1]/N=C(/C(F)CF)[CH2:2][CH3:3]
product: C/[CH:1]=N/C(C(F)CF)=[CH2:2].[CH4:3]
bonds: broken C1–H4, C2–C3; formed C3–H4
barrier: 81.6 ± 0.7 kcal/mol
reaction energy: +16.8 ± 0.7 kcal/mol

reactant: C[CH2:1]/N=C(/C(F)CF)[CH2:2][CH3:3]
product: C/[CH:1]=N\C(C(F)CF)=[CH2:2].[CH4:3]
bonds: broken C1–H4, C2–C3; formed C3–H4
barrier: 84.0 ± 0.7 kcal/mol
reaction energy: +18.9 ± 0.7 kcal/mol

* * *

reactant: C1CC([CH:2]=[CH2:1])P1.N#CC1C[NH:3]1
product: N#C[C@H]1C[N:3]1[CH2:1][CH2:2][C@H]1CCP1
bonds: broken N3–H4; formed C1–N3, C2–H4
barrier: 60.6 ± 0.8 kcal/mol
reaction energy: -20.5 ± 0.8 kcal/mol

reactant: C1NC1[C:3]#[N:2].C=CC1CC[PH:1]1
product: C=C[C@H]1CC[P:1]1/[N:2]=[CH:3]/[C@@H]1CN1
bonds: broken P1–H4; formed P1–N2, H4–C3
barrier: 64.0 ± 0.8 kcal/mol
reaction energy: -16.4 ± 0.8 kcal/mol

reactant: C1NC1[C:3]#[N:2].C=CC1CC[PH:1]1
product: C=C[C@H]1CC[P:1]1/[N:2]=[CH:3]/[C@H]1CN1
bonds: broken P1–H4; formed P1–N2, H4–C3
barrier: 70.1 ± 0.8 kcal/mol
reaction energy: -16.1 ± 0.8 kcal/mol